Isomers, calculated energies in kcal/mol (gas phase, no zero-point energy; best shapes found; from a machine-learned potential, ±0.5 kcal/mol)

C=C1CCO/C1=C\CF  0.0
O=C1C(CF)CC12CC2  6.9
FCC1CC2=C1OCC2  25.8
FC[C@@]12C[C@@]13CCO[C@@H]23  32.4
FCC1CC2=C1[OH+]C[CH-]2  89.1

C=C/C(N)=C\C#N  0.0
C=CC(=N)CC#N  4.3
N#CC1CC=C1N  12.1
C=CC(=N)C=C=N  27.1
C=CC(N)=C=C=N  37.7
C=C=C(N)C=C=N  45.2
NC1=CCN=C=C1  50.4
C=C/C([NH3+])=[C-]\C#N  57.9